Computed activation energies (gas phase, no zero-point energy; closed-shell steps only)

{
  "reactant": "CNCOC1=CC(=O)CCS1",
  "reactions_kcal_mol": [
    {
      "product": "CNCC1C(=O)CCSC1=O",
      "barrier": 32.7,
      "error": 0.8,
      "type": "[1,3] shift of a group"
    },
    {
      "product": "CNCOC1=CC(O)=CCS1",
      "barrier": 69.2,
      "error": 0.8,
      "type": "[1,3] hydrogen shift"
    },
    {
      "product": "CNCOC1=C=C(O)CCS1",
      "barrier": 73.0,
      "error": 0.8,
      "type": "[1,3] hydrogen shift"
    }
  ]
}

{
  "reactant": "N#C/C=N/CC=O",
  "reactions_kcal_mol": [
    {
      "product": "C=CO.N#CC#N",
      "barrier": 53.4,
      "error": 0.5
    },
    {
      "product": "N#CC1N=CCO1",
      "barrier": 55.9,
      "error": 0.5
    },
    {
      "product": "N#C/C=[NH+]/C=C\\[O-]",
      "barrier": 58.1,
      "error": 0.5,
      "type": "[1,2] hydrogen shift"
    },
    {
      "product": "N#C/C=N/C=C/O",
      "barrier": 62.8,
      "error": 0.5,
      "type": "[1,3] hydrogen shift"
    },
    {
      "product": "N=C=C/N=C/C=O",
      "barrier": 96.2,
      "error": 0.6,
      "type": "[1,5] hydrogen shift"
    }
  ]
}

{
  "reactant": "Cc1nsc(Br)c1Cl",
  "reactions_kcal_mol": [
    {
      "product": "C=C1NSC(Br)=C1Cl",
      "barrier": 79.3,
      "error": 0.6,
      "type": "[1,3] hydrogen shift"
    },
    {
      "product": "C/N=C1/SC(Br)=C1Cl",
      "barrier": 92.3,
      "error": 0.6
    },
    {
      "product": "C[n+]1[c-]c(Cl)c(Br)s1",
      "barrier": 100.8,
      "error": 0.6,
      "type": "[1,2] shift of a group"
    },
    {
      "product": "C=C=NS/C(Br)=C/Cl",
      "barrier": 111.3,
      "error": 0.6
    }
  ]
}

{
  "reactant": "O=NOCCCCc1ccccc1",
  "reactions_kcal_mol": [
    {
      "product": "N=O.O=CCCCc1ccccc1",
      "barrier": 43.1,
      "error": 0.9
    },
    {
      "product": "O=NCOCCCc1ccccc1",
      "barrier": 94.5,
      "error": 2.2
    },
    {
      "product": "C=CON=O.CCc1ccccc1",
      "barrier": 96.8,
      "error": 2.2
    },
    {
      "product": "O=NOC[C@H]1CCC2=CCC=C[C@H]21",
      "barrier": 96.9,
      "error": 0.9
    }
  ]
}

{
  "reactant": "C[C@H]1[C@@H]2C[C@@](C)(C2)[C@@]1(N)O",
  "reactions_kcal_mol": [
    {
      "product": "C[C@@H]1C(=O)[C@@]2(C)C[C@@H]1C2.N",
      "barrier": 40.4,
      "error": 0.7,
      "type": "loss of ammonia"
    },
    {
      "product": "C[C@@H]1C(=N)[C@@]2(C)C[C@@H]1C2.O",
      "barrier": 51.3,
      "error": 0.7,
      "type": "loss of water"
    },
    {
      "product": "C=C[C@H](C)[C@](N)(O)C(=C)C",
      "barrier": 62.6,
      "error": 2.1
    },
    {
      "product": "CC[C@@H]1C[C@](C)(C(N)=O)C1",
      "barrier": 70.5,
      "error": 0.7
    },
    {
      "product": "CC1=C(O)[C@@]2(C)C[C@@H]1C2.N",
      "barrier": 80.8,
      "error": 0.7,
      "type": "loss of ammonia"
    },
    {
      "product": "C[C@H](C(=N)O)[C@@H]1C[C@@H](C)C1",
      "barrier": 89.0,
      "error": 0.7
    }
  ]
}

{
  "reactant": "C=NCC",
  "reactions_kcal_mol": [
    {
      "product": "C=C.C=N",
      "barrier": 69.7,
      "error": 0.3,
      "type": "loss of ethylene"
    }
  ]
}